Easiest reactions found, calculated (electronic energies, gas phase; products apart; closed-shell steps only; machine-learned potential)

{
 "reactant": "CCC1CCC(O)=CO1",
 "reactions_kj_mol": [
  {
   "product": "C/C=C/CCC(O)C=O",
   "barrier": 241,
   "reaction_energy": 21,
   "error": 2
  },
  {
   "product": "CC/C=C/CC(O)C=O",
   "barrier": 293,
   "reaction_energy": 24,
   "error": 2
  },
  {
   "product": "CC/C=C\\CC(O)C=O",
   "barrier": 304,
   "reaction_energy": 29,
   "error": 2
  },
  {
   "product": "CC/C=C/C/C(O)=C\\O",
   "barrier": 324,
   "reaction_energy": 62,
   "error": 2
  },
  {
   "product": "CCC(CC)OC=C=O",
   "barrier": 399,
   "reaction_energy": 105,
   "error": 2
  }
 ]
}
{
 "reactant": "C[C@@H]1C=CNC[C@H]1C",
 "reactions_kj_mol": [
  {
   "product": "C/C=C\\C=N.C=CC",
   "barrier": 267,
   "reaction_energy": 153,
   "error": 2,
   "type": "retro-[4+2] cycloaddition"
  },
  {
   "product": "C[C-]1C[NH2+]C=CC1C",
   "barrier": 339,
   "reaction_energy": 327,
   "error": 2,
   "type": "hydrogen shift"
  }
 ]
}
{
 "reactant": "CC1=C(N=O)C(=O)OC1",
 "reactions_kj_mol": [
  {
   "product": "C=C1COC(=O)/C1=N/O",
   "barrier": 109,
   "reaction_energy": -44,
   "error": 9,
   "type": "[1,5] hydrogen shift"
  },
  {
   "product": "CC12COC(=O)C1=NO2",
   "barrier": 186,
   "reaction_energy": 82,
   "error": 9,
   "type": "ring closure (ring of 4)"
  },
  {
   "product": "CC(C=O)C(=C=O)N=O",
   "barrier": 189,
   "reaction_energy": 67,
   "error": 9
  },
  {
   "product": "C/C(=C/O)C(=C=O)N=O",
   "barrier": 303,
   "reaction_energy": 90,
   "error": 9
  }
 ]
}